Easiest calculated reactions found for NC(=O)CCBr, by partner (gas phase, electronic energies; relative to separate molecules; from a machine-learned potential, ±0.6 kcal/mol)

| partner | products | barrier (kcal/mol) | reaction energy (kcal/mol) |
|---|---|---|---|
| hydrogen chloride | NC(O)(Cl)CCBr | 15.8 | 4.1 |
| methyl vinyl ether | COC(C)OC(=N)CCBr | 32.7 | -8.3 |
| phenol | N[C@@](O)(CCBr)[C@H]1C=CC=CC1=O | 34.9 | 19.4 |
| silane | NC(CCBr)O[SiH3] | 35.4 | -25.2 |
| hydroxylamine | NOC(N)(O)CCBr | 38.4 | -0.3 |
| 1,3-butadiene | NC1(CCBr)CC=CCO1 | 41.9 | -7.0 |